Lowest calculated barriers found (gas phase, no zero-point energy; machine-learned potential)

reaction, reaction energy, barrier (kcal/mol)
C=C(CC)[SiH]1CN1C -> C=NC/[SiH]=C(\C)CC | 18.1 ± 0.6 | 41.8 ± 0.6
C=C(CC)[SiH]1CN1C -> C=N[SiH](C)C(=C)CC | -28.7 ± 0.6 | 55.9 ± 2.1